Loss of hydrogen cyanide: 7 computed examples (gas phase, electronic energies; products apart; closed-shell steps only)

barrier, reaction energy in kcal/mol
C=NC(CO)C1=CC1 → C#N.OCC=C1CC1: 41.1 ± 0.6, -11.2 ± 0.6
N=CCC(O)=S → C#N.C=C(O)S: 41.8 ± 0.4, 24.1 ± 0.4
C/C=C(/CC)NC=N → C#N.CCC(=N)CC: 43.8 ± 0.6, 9.2 ± 0.6
C=C=C(N)N=C → C#N.CC#CN: 44.9 ± 0.5, 4.6 ± 0.4
C=NC(C)(O)C(=N)OC → C#N.CO/C(N)=C(\C)O: 59.0 ± 0.7, 20.5 ± 0.6
CC(C)C(C)(C)OC=N → C#N.CC(C)C(C)(C)O: 64.4 ± 0.6, 10.8 ± 0.6
C=NCCCCC(Cl)N=C → C#N.C=NC(Cl)CCCC: 80.1 ± 2.1, 3.5 ± 0.7